Calculated reactions, lowest barriers found (gas phase, electronic energies; products apart; ±0.5 kcal/mol)

{"reactant": "CC(C)CC(=N)Br", "reactions_kcal_mol": [{"product": "Br.CC(C)CC#N", "reaction_energy": 5, "barrier": 35, "type": "loss of hydrogen bromide"}, {"product": "Br.CC(C)C=C=N", "reaction_energy": 33, "barrier": 41, "type": "loss of hydrogen bromide"}, {"product": "C=C(N)Br.C=CC", "reaction_energy": 35, "barrier": 68, "type": "loss of propene"}, {"product": "C=C=N.CC(C)Br", "reaction_energy": 34, "barrier": 88}, {"product": "CC(C)CBr.[C-]#[NH+]", "reaction_energy": 30, "barrier": 90}, {"product": "CC(C)C.N#CBr", "reaction_energy": 23, "barrier": 102}, {"product": "C[C@H]1C[C@](N)(Br)C1", "reaction_energy": 9, "barrier": 104}]}

---

{"reactant": "CP(C)CC(=N)CCl", "reactions_kcal_mol": [{"product": "C=C(N)CCl.C=PC", "reaction_energy": 34, "barrier": 41}, {"product": "C=C(CCl)NP(C)C", "reaction_energy": -1, "barrier": 53, "type": "[1,3] shift of a group"}, {"product": "CP(C)/C=C(\\N)CCl", "reaction_energy": 0, "barrier": 63, "type": "[1,3] hydrogen shift"}, {"product": "CP(C)C/C(N)=C\\Cl", "reaction_energy": 3, "barrier": 91, "type": "[1,3] hydrogen shift"}, {"product": "CP1CC(N)(CCl)C1", "reaction_energy": 5, "barrier": 94}, {"product": "CCl.CP(C)CC#N", "reaction_energy": 6, "barrier": 99, "type": "loss of chloromethane"}]}